Easiest reactions found, calculated (electronic energies, gas phase; reactants and products apart)

Start: C/C=C(/F)Cl.O=CBr
  C[C@@H](C=O)[C@](F)(Cl)Br   barrier 1.48 ± 0.03 eV; reaction energy -0.73 ± 0.02 eV
  C=C[C@@](F)(Cl)[C@@H](O)Br   barrier 1.50 ± 0.02 eV; reaction energy -0.53 ± 0.02 eV
  C[C@@H](Br)[C@](F)(Cl)C=O   barrier 1.55 ± 0.02 eV; reaction energy -0.81 ± 0.02 eV
  Br.C/C(C=O)=C(/F)Cl   barrier 1.71 ± 0.02 eV; reaction energy -0.16 ± 0.02 eV
  C=CC(F)(Cl)OCBr   barrier 1.89 ± 0.02 eV; reaction energy -0.24 ± 0.02 eV
  Br.O=CC/C=C(/F)Cl   barrier 2.29 ± 0.02 eV; reaction energy 0.06 ± 0.02 eV


Start: COC1(C)C=C1C#CC(C)=O
  C=C(C=C=C=CC(C)=O)OC   barrier 1.46 ± 0.02 eV; reaction energy -1.29 ± 0.02 eV
  CC(=O)C=C=C1[C@@H]2CO[C@]12C   barrier 2.83 ± 0.09 eV; reaction energy -0.43 ± 0.02 eV
  COC1=CC1=C=C(C)C(C)=O   barrier 4.23 ± 0.02 eV; reaction energy 0.07 ± 0.02 eV